Isomers, calculated energies in kcal/mol (electronic energies, gas phase; best shapes found; ±0.6 kcal/mol)

CCC(O[SiH3])=C(C)C < CC(C)C(=O)C(C)[SiH3] < CC(C)=C(O)C(C)[SiH3] ≈ C/C=C(\O)C(C)(C)[SiH3] < CC(C)C(=[OH+])C(C)[SiH2-]
0, 10, 23, 23, 51

O=C=C/C=C\F < O=C1C=CC1F < O=CC=C=CF < O=C1[C@@H]2[C@@H](F)[C@H]12 < OC#C/C=C\F < FC1C=C[C]O1
0, 5, 18, 26, 31, 40

C=C(C)C1=NCC1O < C=C/C(=N/O)C(=C)C < C=C(C)C1=CCN1O < CC(C)=C=CCN=O
0, 21, 39, 47

CC(S)(N=N)SCC[SiH3] < C/C(=N\NS)SCC[SiH3] < CC1(SCC[SiH3])SN1N
0, 2, 11